Calculated relative energies of isomers, kJ/mol (gas phase, no zero-point energy; best shapes found; ±2 kJ/mol)

CC[C@H](S)[C@](C)(N)F  0
C[C@@H](S)C[C@](C)(N)F  18
CC[C@@H](N)[C@](C)(F)S  37
CC[C-](S)C(C)([NH3+])F  316

CCC1(Br)CCSC1=O  0
CCC1(C(=O)Br)CCS1  77
CC/C(CC=S)=C(/O)Br  165

C[C@]12OC[C@]3(C=O)[C@H]1COP32  0
C[C@]12OCC(=C=O)[C@H]1COP2  19
CC1=POCC1C(=C=O)CO  27

CC1=C(C)C1N=C=O  0
CC1=CC1(C)N=C=O  10
CC1=CC1(C)OC#N  96

C=C(CS)CC=C=O  0
CC1(CS)CC1=C=O  53
CC1(CC#CO)CS1  104
C=C(CS)CC#CO  126
C=C1CSC([C]O)C1  127
C=C(/C=C\[C]O)CS  207
OC1=C2CC2(CS)C1  225
O[C][C@@]12C[C@]1(CS)C2  288

CC/C=C(/N)CC  0
C/C=C/C(N)CC  14
C=CCC(N)CC  24
CCC(N)C1CC1  46